Calculated start, saddle point and product (gas phase, electronic energies; ±0.6 kcal/mol)

CCC(=N)CNC[SiH3] → C/C=C(/N)CNC[SiH3] ([1,3] hydrogen shift)

22
reactant, positions in Å
C -1.852 1.603 2.275
C -2.424 0.753 1.143
C -1.456 0.566 0.009
N -1.768 0.957 -1.161
C -0.130 -0.078 0.358
N 0.608 -0.487 -0.823
C 1.974 -0.913 -0.528
Si 2.845 -1.460 -2.099
H -0.995 1.122 2.745
H -1.532 2.576 1.904
H -2.601 1.766 3.047
H -3.320 1.213 0.732
H -2.703 -0.229 1.536
H -0.987 0.771 -1.792
H -0.310 -0.906 1.061
H 0.478 0.651 0.897
H 0.106 -1.238 -1.282
H 2.517 -0.059 -0.116
H 2.026 -1.708 0.231
H 2.952 -0.338 -3.047
H 4.193 -1.965 -1.770
H 2.063 -2.546 -2.728

22
transition state, 68.5 kcal/mol above the reactant
C -2.029 1.261 2.555
C -2.401 0.715 1.196
C -1.394 0.417 0.213
N -1.927 0.658 -0.962
C 0.020 -0.015 0.434
N 0.690 -0.414 -0.791
C 2.117 -0.677 -0.594
Si 2.914 -1.133 -2.232
H -1.448 0.558 3.162
H -1.445 2.179 2.468
H -2.926 1.507 3.122
H -2.908 1.064 -0.243
H -3.130 -0.093 1.218
H -1.543 0.216 -1.798
H 0.042 -0.790 1.212
H 0.550 0.846 0.851
H 0.251 -1.254 -1.147
H 2.586 0.242 -0.231
H 2.313 -1.447 0.165
H 2.953 0.038 -3.127
H 4.286 -1.629 -2.007
H 2.114 -2.200 -2.869

22
product, 3.6 kcal/mol relative to the reactant
C -2.014 -0.094 2.518
C -2.316 0.471 1.156
C -1.405 0.828 0.239
N -1.727 1.443 -0.978
C 0.074 0.676 0.430
N 0.637 -0.122 -0.661
C 2.089 -0.265 -0.566
Si 2.717 -1.323 -1.983
H -1.600 -1.102 2.469
H -1.312 0.522 3.080
H -2.928 -0.156 3.105
H -2.693 1.339 -1.244
H -3.361 0.621 0.906
H -1.108 1.147 -1.719
H 0.294 0.247 1.414
H 0.544 1.661 0.383
H 0.206 -1.039 -0.639
H 2.538 0.728 -0.644
H 2.419 -0.679 0.399
H 2.543 -0.625 -3.271
H 4.145 -1.646 -1.789
H 1.940 -2.581 -2.012

Changing bonds at start, saddle and product (Å; atoms numbered as listed): C2–H12 1.09, 1.57, 2.58; N4–H12 2.46, 1.28, 1.01